Computed reactions, easiest found (gas phase, electronic energies; relative to separate molecules; products apart, ions in contact)

From FC1=CN2ON12
- FC12C=NN1O2: activation energy 10.6 ± 2.1 kcal/mol; reaction energy -38.6 ± 0.5 kcal/mol
- FC1=NN2OC12: activation energy 10.8 ± 2.0 kcal/mol; reaction energy -37.9 ± 0.4 kcal/mol
- Fc1cnon1: activation energy 26.5 ± 2.2 kcal/mol; reaction energy -89.6 ± 0.4 kcal/mol

---

From N#CC#CCl.N/C=C\C(=O)O
- N#C/C(=C\Cl)C(C=N)C(=O)O: activation energy 32.7 ± 0.8 kcal/mol; reaction energy -31.6 ± 0.8 kcal/mol

---

From CCNB(CC)C(=O)O
- CCNB(O)CC.[C-]#[O+]: activation energy 31.1 ± 0.6 kcal/mol; reaction energy -12.8 ± 0.6 kcal/mol
- CCB1NCCC1=O.O: activation energy 77.6 ± 0.6 kcal/mol; reaction energy 20.2 ± 0.6 kcal/mol
- C=C.CCB(N)C(=O)O: activation energy 92.4 ± 0.6 kcal/mol; reaction energy 20.0 ± 0.6 kcal/mol

---

From C1=CSNC1.CC1=CCC1
- C=C1CC[C@H]1[C@H]1CCNS1: activation energy 34.8 ± 0.7 kcal/mol; reaction energy -25.2 ± 0.7 kcal/mol
- C=C1CC[C@H]1[C@H]1CNSC1: activation energy 37.6 ± 0.7 kcal/mol; reaction energy -24.5 ± 0.7 kcal/mol
- C[C@]1([C@@H]2CCNS2)C=CC1: activation energy 38.2 ± 0.7 kcal/mol; reaction energy -23.6 ± 0.7 kcal/mol
- CC1(N2CC=CS2)CCC1: activation energy 53.1 ± 0.7 kcal/mol; reaction energy -23.1 ± 0.7 kcal/mol

---

From CS(=O)(=O)CC#N.[CH2-][S+](C)C
- C=S(=O)([O-])CC#N.C[S+](C)C: activation energy 8.0 ± 0.8 kcal/mol; reaction energy -1.4 ± 0.8 kcal/mol

---

From C=CC1=NON1C.NC(S)=C=CCN1OS1
- CN1O[N-]/C1=C\C/C(=C/CN1OS1)C(=[NH2+])S: activation energy 13.9 ± 1.1 kcal/mol; reaction energy 0.0 ± 2.3 kcal/mol
- CC(C1=NON1C)/C(=C/CN1OS1)C(N)=S: activation energy 16.1 ± 1.1 kcal/mol; reaction energy -56.5 ± 1.1 kcal/mol
- C[C@H](C1=NON1C)[C@@](N)(S)C#CCN1OS1: activation energy 30.1 ± 1.1 kcal/mol; reaction energy -19.6 ± 1.1 kcal/mol